Isomers by computed energy, kJ/mol (gas phase, no zero-point energy; best shapes found; ±2 kJ/mol)

| isomer | energy |
|---|---|
| CO/C(=C\CC=S)SC | 0 |
| COC(C)(C=C=S)SC | 1 |
| COC(CC=C=S)SC | 7 |
| CO[C@@]1(SC)C[C@H]1C=S | 17 |

| isomer | energy |
|---|---|
| CC1=CC(=O)NC1Cl | 0 |
| CC1(Cl)C=CC(=O)N1 | 5 |
| CC1NC(=O)C=C1Cl | 11 |
| Cc1[nH]c(O)cc1Cl | 51 |
| CC1N=C(O)C=C1Cl | 54 |
| C=C/C(Cl)=C\C(N)=O | 69 |
| C=C(Cl)C(C)N=C=O | 72 |
| C=C/C(Cl)=C\C(=N)O | 120 |
| CC1NC(O)=C=C1Cl | 234 |

| isomer | energy |
|---|---|
| CC(=N)C(=O)CN | 0 |
| CC(=N)/C(O)=C\N | 19 |
| CC1(N)NCC1=O | 47 |
| CC1=NC1(O)CN | 109 |

| isomer | energy |
|---|---|
| C=C/C(S)=C1\OC1=O | 0 |
| CC1S/C1=C1/OC1=O | 31 |
| CC1[S+]=C1C([O-])=C=O | 37 |

| isomer | energy |
|---|---|
| C[C@H]1C[C@H](CCO)C[C@@H]1Cl | 0 |
| C[C@@]1(CCO)CC[C@@H](Cl)C1 | 7 |
| C=C[C@@H](Cl)C[C@H](C)CCO | 78 |

| isomer | energy |
|---|---|
| N=CCC(O)=S | 0 |
| C=C/N=C(/O)S | 22 |
| OC1=NC(S)C1 | 51 |
| OC1(S)CC=N1 | 93 |